Computed reactions and barriers (gas phase, electronic energies; products apart; from a machine-learned potential, ±0.6 kcal/mol)

CS[C@@:1](C)([F:2])[C@@H:3](C)S>>CS/[C:1](C)=[C:3](\C)S.[FH:2]
broken C1–F2, C3–H4; formed F2–H4
activation energy 53 kcal/mol, energy change 12 kcal/mol

C[S:1][C@@:2](C)(F)[C@@H:3](C)[SH:4]>>C[S:1][C@@H:3](C)[C@@:2](C)(F)[SH:4]
broken S1–C2, C3–S4; formed S1–C3, C2–S4
activation energy 65 kcal/mol, energy change 0 kcal/mol

CS[C@@](C)(F)[C@@H:1]([CH3:2])[SH:3]>>CSC(C)(F)[CH:1]=[CH2:2].[SH2:3]
broken C1–S3, C2–H4; formed S3–H4
activation energy 73 kcal/mol, energy change 21 kcal/mol

CS[C@:1](F)([CH3:2])[C@@H:3](C)[SH:4]>>CS[C:1](F)([CH:3](C)[CH3:2])[SH:4]
broken C1–C2, C3–S4; formed C1–S4, C2–C3
activation energy 98 kcal/mol, energy change 2 kcal/mol